Calculated reactions, lowest barriers found (electronic energies, gas phase; products apart; ±3 kJ/mol)

Reactions of CNC[C@@](C)(O)[C@H](S)Cl

| product | barrier (kJ/mol) | reaction energy (kJ/mol) | kind |
|---|---|---|---|
| CNCC(C)(O)C=S.Cl | 172 | 63 | loss of hydrogen chloride |
| CNC/C(C)=C(/S)Cl.O | 265 | 64 | loss of water |
| C=C(CNC)C(S)Cl.O | 291 | 76 | loss of water |
| CN/C=C(/C)C(S)Cl.O | 308 | 47 | loss of water |
| CNCC(C)O.S=CCl | 326 | 98 |  |
| CC(=O)C(S)Cl.CNC | 392 | 68 | loss of dimethylamine |